Computed reactions, easiest found (gas phase, electronic energies; reactants and products apart)

reaction, reaction energy, barrier (kJ/mol)
CC1=C2NC2CCO1>>CC1=[C-][NH+]=CCCO1  60 ± 2  164 ± 3
CC1=C2NC2CCO1>>CC1=C(N)C=CCO1  -167 ± 2  279 ± 3
CC(S)/C(F)=N\N>>C/C=C(\F)N=N.S  104 ± 2  186 ± 2
C=C=NC(=C=CC)CO>>C/C=C1\CC#[N+][C-]1CO  66 ± 9  157 ± 3
C=C=NC(=C=CC)CO>>C=C=NC#CCC.C=O  105 ± 3  209 ± 3
C=C=NC(=C=CC)CO>>C=C=N/C(=C\C=C)CO  -67 ± 3  286 ± 3
C=C=NC(=C=CC)CO>>C=C1N=C(/C=C/C)CO1  -196 ± 3  318 ± 3
C=C=NC(=C=CC)CO>>C=C=NC1=CC(C)OC1  -99 ± 3  358 ± 3
CC(=O)C1C=CCC1.O=[O+][O-]>>CC(=O)[C@@H]1CC[C@H]2OOO[C@H]21  -255 ± 3  -1 ± 2
CCO.[SiH3]C1C=CCC1>>C1=CCCC1.CCO[SiH3]  -95 ± 3  179 ± 3
CCO.[SiH3]C1C=CCC1>>CCO[C@@H]1CCC[C@H]1[SiH3]  -64 ± 3  215 ± 3
CCO.[SiH3]C1C=CCC1>>CCO[C@@H]1CC[C@@H]([SiH3])C1  -66 ± 3  219 ± 3
CCO.[SiH3]C1C=CCC1>>C[C@@H](O)[C@H]1CCC[C@@H]1[SiH3]  -103 ± 3  370 ± 3
C=P.OCCC1C=CCC1>>CPC1C=C(CCO)CC1  -133 ± 3  70 ± 3
C=P.OCCC1C=CCC1>>OCCC1=CC(CP)CC1  -120 ± 3  90 ± 3
C1=CC2(C=NN2)SN1>>N=N/C=C1\C=CNS1  -70 ± 2  73 ± 3
C1=CC2(C=NN2)SN1>>C1=C[C-]2C=NN[S+]2N1  -151 ± 2  100 ± 2
C1=CC2(C=NN2)SN1>>[S-]/[NH+]=C\C=C1\C=NN1  53 ± 2  124 ± 2
C1=CC2(C=NN2)SN1>>C=NNc1ccns1  -145 ± 2  279 ± 3
C/C(O)=C/N=O.CP1COC1>>CP1COC(C)(O)C=[N+]([O-])C1  -142 ± 3  205 ± 4